Calculated reactions (gas phase, electronic energies; relative to separate molecules; machine-learned potential, ±4 kJ/mol)

reactant: CC(C=[CH2:3])=[CH2:2].CN(C)[CH2:1]C(=O)Cl
product: CC(=C[CH2:3][CH:1](C(=O)Cl)N(C)C)[CH3:2]
bonds: broken C1–H4; formed C1–C3, H4–C2
reaction energy: -92 kJ/mol
barrier: 150 kJ/mol

reactant: C=C[C:4](C)=[CH2:3].CN(C)[CH2:1]C(Cl)=[O:2]
product: C=C[CH:4](C)[CH2:3][O:2]/C(Cl)=[CH:1]\N(C)C
bonds: broken C1–H5; formed O2–C3, H5–C4
reaction energy: +38 kJ/mol
barrier: 193 kJ/mol

reactant: C=CC(=[CH2:3])[CH3:4].CN(C)C[C:1](Cl)=[O:2]
product: C=CC([CH2:3][O:2][CH:1](Cl)CN(C)C)=[CH2:4]
bonds: broken C4–H5; formed C1–H5, O2–C3
reaction energy: +27 kJ/mol
barrier: 205 kJ/mol

reactant: C=[CH:4]C(C)=[CH2:3].CN(C)C[C:1](Cl)=[O:2]
product: C=[C:4]=C(C)[CH2:3][O:2][CH:1](Cl)CN(C)C
bonds: broken C4–H5; formed C1–H5, O2–C3
reaction energy: +68 kJ/mol
barrier: 253 kJ/mol